Isomers, calculated energies in kJ/mol (electronic energies, gas phase; best shapes found; ±1.6 kJ/mol)

S=C1CSC1 < S=C=CCS < S/C=C1/CS1 < SC=C=CS < SCC1=CS1 < [S-]C1=C[SH+]C1
0, 24, 39, 74, 140, 153